Computed activation energies (electronic energies, gas phase)

Reactant: C=C[C@@](Cl)(N=C=O)[C@@H](C)C#N
Product: CC(C#N)/C(Cl)=C/COC#N
Barrier: 45.6 ± 0.8 kcal/mol

Reactant: C=C[C@@](Cl)(N=C=O)[C@@H](C)C#N
Product: CC(C#N)/C(Cl)=C\COC#N
Barrier: 48.5 ± 0.8 kcal/mol

Reactant: C=C[C@@](Cl)(N=C=O)[C@@H](C)C#N
Product: CC=C=NC/C=C(\Cl)N=C=O
Barrier: 49.9 ± 0.8 kcal/mol

Reactant: C=C[C@@](Cl)(N=C=O)[C@@H](C)C#N
Product: CC=C=NC/C=C(/Cl)N=C=O
Barrier: 52.0 ± 0.8 kcal/mol

Reactant: C=C[C@@](Cl)(N=C=O)[C@@H](C)C#N
Product: C=C/C(Cl)=N/C=O.C=CC#N
Barrier: 66.2 ± 0.8 kcal/mol

Reactant: C=C[C@@](Cl)(N=C=O)[C@@H](C)C#N
Product: C=C=C(Cl)C(C)C#N.N#CO
Barrier: 75.4 ± 0.8 kcal/mol

Reactant: C=C[C@@](Cl)(N=C=O)[C@@H](C)C#N
Product: C[C@@H](C#N)[C@@]1(Cl)C=CC(O)=N1
Barrier: 79.9 ± 0.8 kcal/mol


Reactant: CC1=C(CO)C(C)C=C1
Product: CC1=CCC(C)=C1CO
Barrier: 29.9 ± 0.4 kcal/mol

Reactant: CC1=C(CO)C(C)C=C1
Product: CC1=CC=C(C)C1CO
Barrier: 31.1 ± 0.4 kcal/mol

Reactant: CC1=C(CO)C(C)C=C1
Product: CC1=CC(C)C=C1CO
Barrier: 46.6 ± 0.4 kcal/mol

Reactant: CC1=C(CO)C(C)C=C1
Product: CC1=CC=CC1(C)CO
Barrier: 47.3 ± 0.4 kcal/mol

Reactant: CC1=C(CO)C(C)C=C1
Product: CC1=CCC(C)/C1=C\O
Barrier: 75.5 ± 0.4 kcal/mol


Reactant: C[C@@](O)(C=N)S[C@](C)([SiH3])CO
Product: CC(=O)[C@H](N)S[C@](C)([SiH3])CO
Barrier: 21.7 ± 0.8 kcal/mol

Reactant: C[C@@](O)(C=N)S[C@](C)([SiH3])CO
Product: C[C@]1(CO)[SiH2]NC[C@@](C)(O)S1
Barrier: 42.6 ± 0.9 kcal/mol

Reactant: C[C@@](O)(C=N)S[C@](C)([SiH3])CO
Product: C=C(O)C=N.CC([SiH3])(S)CO
Barrier: 46.1 ± 0.8 kcal/mol

Reactant: C[C@@](O)(C=N)S[C@](C)([SiH3])CO
Product: C=C(C=N)SC(C)([SiH3])CO.O
Barrier: 73.8 ± 0.8 kcal/mol

Reactant: C[C@@](O)(C=N)S[C@](C)([SiH3])CO
Product: CC(=C=N)SC(C)([SiH3])CO.O
Barrier: 84.2 ± 0.8 kcal/mol

Reactant: C[C@@](O)(C=N)S[C@](C)([SiH3])CO
Product: C=O.C[C@H]([SiH3])S[C@](C)(O)C=N
Barrier: 85.2 ± 0.8 kcal/mol

Reactant: C[C@@](O)(C=N)S[C@](C)([SiH3])CO
Product: C.CC([SiH3])(CO)SC(=O)C=N
Barrier: 88.4 ± 0.8 kcal/mol


Reactant: CO/C(=C\SO)C(C)S
Product: CO[C@@]1(CSO)S[C@@H]1C
Barrier: 42.2 ± 0.6 kcal/mol

Reactant: CO/C(=C\SO)C(C)S
Product: CO[C@@](O)(C=S)[C@@H](C)S
Barrier: 55.9 ± 0.6 kcal/mol